Calculated reactions, lowest barriers found (gas phase, no zero-point energy; reactants and products apart)

Reactions of COCC1C=C[NH+]=C1OC(F)(F)F
1. COCC1(OC(F)(F)F)C=CC=[NH+]1; barrier 20 ± 1 kcal/mol   ΔE 4 ± 1 kcal/mol


Reactions of C/N=C(/C)C=C=S
1. C=N/C(C)=C\C=S; barrier 24 ± 1 kcal/mol   ΔE -2 ± 1 kcal/mol


Reactions of CC(C)NC=S.FC1SC1=C=S
1. CC(C)N[C@H]1S[C@@H](F)C(=S)C1=S; barrier 16 ± 1 kcal/mol   ΔE -36 ± 1 kcal/mol
2. CC(C)NC(=S)SC(F)C=C=S; barrier 40 ± 2 kcal/mol   ΔE -36 ± 1 kcal/mol


Reactions of CC(C)(C=C=S)/N=C/O
1. CC(C)(C=C=S)NC=O; barrier 37 ± 1 kcal/mol   ΔE -11 ± 1 kcal/mol
2. CC1(C)C=C(S)C(O)=N1; barrier 54 ± 1 kcal/mol   ΔE -27 ± 1 kcal/mol
3. C#CS.C=C(C)/N=C/O; barrier 57 ± 1 kcal/mol   ΔE 38 ± 1 kcal/mol
4. CC(C)=CC=S.N#CO; barrier 61 ± 1 kcal/mol   ΔE 15 ± 1 kcal/mol
5. CC(=S)/C=C(C)/N=C/O; barrier 72 ± 1 kcal/mol   ΔE -9 ± 1 kcal/mol